Calculated relative energies of isomers, kcal/mol (gas phase, electronic energies; best shapes found)

| isomer | energy |
|---|---|
| CC1OCC/C1=N/CCl | 0.0 |
| C/C=C(CCO)/N=C/Cl | 5.5 ± 0.6 |
| C[C@H]1C(CCO)=N[C@@H]1Cl | 6.0 ± 0.6 |
| C=C/C(CCO)=N\CCl | 11.1 ± 0.6 |

| isomer | energy |
|---|---|
| CC(=S)C(C)(O)NP | 0.0 |
| C=C(S)C(C)(O)NP | 8.4 ± 0.6 |
| C[C@@]1(NP)O[C@]1(C)S | 15.4 ± 0.6 |

| isomer | energy |
|---|---|
| CSCNC(=O)C(N)Cl | 0.0 |
| CSC/N=C(/O)C(N)Cl | 16.8 ± 0.6 |
| CSCN/C(O)=C(\N)Cl | 22.6 ± 0.6 |

| isomer | energy |
|---|---|
| NCC(=O)NCCCl | 0.0 |
| NC/C(O)=N\CCCl | 17.8 ± 0.6 |
| N/C=C(/O)NCCCl | 26.2 ± 0.6 |
| OC1(NCCCl)CN1 | 38.9 ± 0.6 |

| isomer | energy |
|---|---|
| CC(=O)OC(N)C(=O)NCBr | 0.0 |
| C=C1O[C@H](N)[C@@](O)(NCBr)O1 | 30.8 ± 0.8 |
| CC(=O)O[C@H]1N[C@@]1(O)NCBr | 39.8 ± 0.8 |

| isomer | energy |
|---|---|
| CC(N=[N+]=[N-])Oc1ccccc1 | 0.0 |
| C/N=N\N=C/Oc1ccccc1 | 18.8 ± 0.8 |
| C[C@H]1N=NN2[C@H]3C=CC=C[C@]32O1 | 46.3 ± 0.9 |

| isomer | energy |
|---|---|
| C=C(C#CSC)CC#N | 0.0 |
| C=C=C1C(=C)N=C1SC | 23.1 ± 0.6 |
| C#C/N=C(\C=C=C)SC | 32.0 ± 0.6 |
| C=C1CC#CC(SC)=N1 | 36.7 ± 0.6 |
| C=C=C=C(N=C=C)SC | 37.3 ± 0.6 |
| C=C=C=C([N-]C=C)[S+]=C | 66.4 ± 2.1 |

| isomer | energy |
|---|---|
| COCNC(=O)CN | 0.0 |
| COC/N=C(/O)CN | 18.3 ± 0.6 |
| COCN/C(O)=C\N | 24.2 ± 0.6 |
| COCNC1(O)CN1 | 39.6 ± 0.6 |
| COC[NH2+]/C([O-])=C/N | 47.1 ± 0.6 |

| isomer | energy |
|---|---|
| N#CCCNC(=O)C(N)CCl | 0.0 |
| N=C1CCN1C(=O)C(N)CCl | 19.4 ± 0.8 |
| N#CCCNC(=O)C([NH3+])[CH-]Cl | 57.2 ± 0.8 |

| isomer | energy |
|---|---|
| CP/C=C/NPC | 0.0 |
| CPC/C=N/PC | 2.3 ± 0.5 |
| CPNC1CP1C | 3.4 ± 0.5 |
| C=PCCNPC | 10.0 ± 0.5 |